Calculated reactions, lowest barriers found (gas phase, electronic energies; reactants and products apart; ±4 kJ/mol)

Reactant: C#CCS(=O)(=O)Cl.NO
Product: C#CCS(=O)(=O)ON.Cl
Barrier: 163 kJ/mol
Reaction energy: -32 kJ/mol

Reactant: C#CCS(=O)(=O)Cl.NO
Product: C#CCS(=O)(O)(Cl)ON
Barrier: 179 kJ/mol
Reaction energy: 123 kJ/mol

Reactant: C#CCS(=O)(=O)Cl.NO
Product: C#CCS(=O)(O)(Cl)NO
Barrier: 202 kJ/mol
Reaction energy: 152 kJ/mol

* * *

Reactant: C=CC(=C)OC.N#CCCS(=O)(=O)Cl
Product: C=CC(C)(N=C=CCS(=O)(=O)Cl)OC
Barrier: 150 kJ/mol
Reaction energy: 26 kJ/mol

Reactant: C=CC(=C)OC.N#CCCS(=O)(=O)Cl
Product: C/C=C(\CC(CC#N)S(=O)(=O)Cl)OC
Barrier: 211 kJ/mol
Reaction energy: -103 kJ/mol

Reactant: C=CC(=C)OC.N#CCCS(=O)(=O)Cl
Product: C=C(OC)C(C)OS(=O)(Cl)=CCC#N
Barrier: 221 kJ/mol
Reaction energy: 122 kJ/mol

Reactant: C=CC(=C)OC.N#CCCS(=O)(=O)Cl
Product: C=C(CCOS(=O)(Cl)=CCC#N)OC
Barrier: 270 kJ/mol
Reaction energy: 126 kJ/mol

Reactant: C=CC(=C)OC.N#CCCS(=O)(=O)Cl
Product: C=CC(COS(=O)(Cl)=CCC#N)OC
Barrier: 284 kJ/mol
Reaction energy: 158 kJ/mol

Reactant: C=CC(=C)OC.N#CCCS(=O)(=O)Cl
Product: C=C/C(=C/S(=O)(O)(Cl)CCC#N)OC
Barrier: 336 kJ/mol
Reaction energy: 188 kJ/mol